Lowest calculated barriers found (electronic energies, gas phase; products apart; machine-learned potential, ±0.6 kcal/mol)

Start: O=C(CO)C(F)OC=S
→ OC/C(O)=C(\F)OC=S: barrier 50.0 kcal/mol, ΔE = +15.5 kcal/mol
→ O=CSO/C(=C/F)CO: barrier 53.4 kcal/mol, ΔE = +25.0 kcal/mol  ([3,3] sigmatropic shift)
→ O=C=S.OC/C(O)=C\F: barrier 60.0 kcal/mol, ΔE = -9.0 kcal/mol
→ FC=S.O=CC(=O)CO: barrier 62.9 kcal/mol, ΔE = +18.3 kcal/mol
→ O/C=C(/O)C(F)OC=S: barrier 79.1 kcal/mol, ΔE = +8.4 kcal/mol  ([1,3] hydrogen shift)

Start: CC1=C(C)C(C)(O)S1
→ CC(=S)/C(C)=C(\C)O: barrier 19.8 kcal/mol, ΔE = -0.1 kcal/mol  (ring opening)
→ CC(=S)/C(C)=C(/C)O: barrier 26.8 kcal/mol, ΔE = -9.9 kcal/mol  (ring opening)
→ CC(=O)C(C)C(C)=S: barrier 48.6 kcal/mol, ΔE = -8.8 kcal/mol

Start: OC(Br)[SiH2]C1=CCCC1
→ Br.O=C[SiH2]C1=CCCC1: barrier 33.2 kcal/mol, ΔE = +19.2 kcal/mol  (loss of hydrogen bromide)
→ OC[SiH](Br)C1=CCCC1: barrier 39.7 kcal/mol, ΔE = -32.5 kcal/mol
→ O=C[SiH2]C1(Br)CCCC1: barrier 50.1 kcal/mol, ΔE = +0.7 kcal/mol
→ Br/C=[SiH]/C1=CCCC1.O: barrier 75.8 kcal/mol, ΔE = +30.1 kcal/mol  (loss of water)